[1,4] hydrogen shift, calculated (gas phase, no zero-point energy; closed-shell steps only)

barrier in kJ/mol
O=[N+]([O-])c1cc(C2CCC2)n[nH]1>>[O-]/[N+](O)=C1\C=C(C2CCC2)N=N1  139 ± 4
C=C=C(C=C)O[SiH2]C>>C=C[C-](C=C)/[O+]=[SiH]\C  161 ± 2
C=NC(N)(O)C(O)=C(N)N>>C=[NH+]C(N)(O)C([O-])=C(N)N  198 ± 9
C/N=C(C#CO)/C=C\CPC>>C=NC(/C=C\CPC)=C/[C]O  209 ± 3
C=N/C(=C\C)C(=O)OC>>C#[N+]/C(CC)=C(\[O-])OC  256 ± 3
COC1=C(C)O/C1=C(\C)S>>C=C(S)[C-]1[OH+]C(C)=C1OC  306 ± 3